Calculated reactions, lowest barriers found (electronic energies, gas phase; reactants and products apart; ±0.5 kcal/mol)

# C=C(C)/C=C\C=C/COC

| product | barrier (kcal/mol) | reaction energy (kcal/mol) | kind |
|---|---|---|---|
| COCC1C=CC=C(C)C1 | 31 | -22 | ring closure (ring of 6) |

# C=C/C=C\F.Oc1ccccc1

| product | barrier (kcal/mol) | reaction energy (kcal/mol) | kind |
|---|---|---|---|
| OC1=C[C@H]2[C@H](F)C=CC[C@H]2C=C1 | 42 | -10 | [4+2] cycloaddition |
| C=C=C[C@H](F)[C@@H]1CC=CC=C1O | 64 | 23 | addition |
| OC1(CC=C=CF)C=CC=CC1 | 66 | 29 | addition |
| FC/C=C/COc1ccccc1 | 72 | -10 | addition |
| C/C=C/C(F)c1ccc(O)cc1 | 76 | -24 | addition |
| Oc1ccccc1C/C=C/CF | 76 | -23 | addition |

# C=C/C=C\C.C=[N+]=[N-]

| product | barrier (kcal/mol) | reaction energy (kcal/mol) | kind |
|---|---|---|---|
| C=C[C@H]1N=NC[C@H]1C | 20 | -33 | [3+2] cycloaddition |
| C/C=C\C1CN=NC1 | 20 | -33 | [3+2] cycloaddition |
| C=NN1CC1/C=C\C | 28 | -1 | [2+1] cycloaddition |
| C=C[C@H]1C[C@H]1C.N#N | 31 | -62 |  |

# C=C(C)C=O.C=C/C=C/OC

| product | barrier (kcal/mol) | reaction energy (kcal/mol) | kind |
|---|---|---|---|
| CO[C@H]1C=CCC[C@@]1(C)C=O | 18 | -35 | [4+2] cycloaddition |
| C=C[C@H]1CC(C)=CO[C@@H]1OC | 30 | -25 | [4+2] cycloaddition |
| C=C[C@H]1OC=C(C)C[C@@H]1OC | 30 | -20 | [4+2] cycloaddition |
| C=CC(COC)CC(=C)C=O | 40 | -14 | addition |
| C=C(C)C(=O)C/C=C\COC | 44 | -17 | addition |

# C/C=C/c1ccc(F)cc1.P

| product | barrier (kcal/mol) | reaction energy (kcal/mol) | kind |
|---|---|---|---|
| CC(P)Cc1ccc(F)cc1 | 48 | -21 | addition |

# C=C/C=C\C.C=P

| product | barrier (kcal/mol) | reaction energy (kcal/mol) | kind |
|---|---|---|---|
| CC1C=CCCP1 | 11 | -45 | [4+2] cycloaddition |
| C=CC(C=C)CP | 24 | -18 | addition |
| C=C=CC(C)PC | 24 | -15 | addition |
| C=CC(C=C)PC | 25 | -24 | addition |
| CC=C=CCPC | 28 | -16 | addition |